Computed reactions and barriers (gas phase, electronic energies; products apart; closed-shell steps only)

CC(=[O:1])[N:2]1C[CH:3]1[OH:4] → C/C([OH:1])=[N:2]/C[CH:3]=[O:4] (rearrangement): broken N2–C3, O4–H5; formed O1–H5; barrier 44 ± 2 kJ/mol; ΔE -49 ± 2 kJ/mol

CC([N:1]1C[CH:2]1O)=[O:3] → CC1=[N:1]C[CH:2](O)[O:3]1 ([1,3] shift of a group): broken N1–C2; formed C2–O3; barrier 129 ± 2 kJ/mol; ΔE -92 ± 2 kJ/mol

CC([N:2]1C(O)[CH2:1]1)=[O:3] → CC1=[N:2]C(O)[CH2:1][O:3]1 ([1,3] shift of a group): broken C1–N2; formed C1–O3; barrier 184 ± 2 kJ/mol; ΔE -80 ± 2 kJ/mol

CC([N:2]1[CH2:1][CH:3]1O)=[O:4] → C/C(=[N:2]/[C:3](O)=[CH2:1])[OH:4] (rearrangement): broken C1–N2, C3–H5; formed O4–H5; barrier 237 ± 2 kJ/mol; ΔE -59 ± 2 kJ/mol

OC1CN1C([CH3:1])=[O:2] → OC1CN1C(=[CH2:1])[OH:2] ([1,3] hydrogen shift): broken C1–H3; formed O2–H3; barrier 306 ± 2 kJ/mol; ΔE 80 ± 2 kJ/mol

N#CC1[CH2:1][N:2]1c1cc[c:3](F)cc1 → N#CC1[CH2:1][C:3]2(F)C=CC(=[N:2]1)C=C2 ([1,5] shift of a group): broken C1–N2; formed C1–C3; barrier 363 ± 9 kJ/mol; ΔE 184 ± 4 kJ/mol

C[Si](C)(C)[CH:2]1N([SiH3])[CH2:1]1 → C[Si](C)(C)[CH-:2][N+]([SiH3])=[CH2:1] (ring opening): broken C1–C2; barrier 181 ± 2 kJ/mol; ΔE 85 ± 2 kJ/mol

C[Si:4](C)(C)[CH:3]1[CH2:1][N:2]1[SiH3] → C[Si:4](C)(C)[N:2]([SiH3])[CH:3]=[CH2:1] (rearrangement): broken C1–N2, C3–Si4; formed N2–Si4; barrier 226 ± 9 kJ/mol; ΔE -135 ± 2 kJ/mol

C[Si](C)(C)[CH:3]1[CH2:1][N:2]1[SiH3] → C[Si](C)(C)[CH2:3]/[CH:1]=[N:2]\[SiH3] (rearrangement): broken C1–H4, N2–C3; formed C3–H4; barrier 256 ± 9 kJ/mol; ΔE -69 ± 2 kJ/mol

C[Si:4](C)(C)[CH:3]1[CH2:1][N:2]1[SiH3] → C[Si:4](C)(C)[CH2:1]/[CH:3]=[N:2]/[SiH3] (rearrangement): broken C1–N2, C3–Si4; formed C1–Si4; barrier 260 ± 9 kJ/mol; ΔE -79 ± 2 kJ/mol

C[Si](C)(C)[CH:2]1C[N:1]1[SiH3:3] → C[Si](C)(C)[CH2:2]C[N:1]=[SiH2:3] (rearrangement): broken N1–C2, Si3–H4; formed C2–H4; barrier 289 ± 9 kJ/mol; ΔE 31 ± 2 kJ/mol

C[Si:3](C)([CH:2]1C[N:1]1[SiH3])[CH3:4] → C[Si:3]1(C)[N:1]([SiH3])C[CH:2]1[CH3:4] (rearrangement): broken N1–C2, Si3–C4; formed N1–Si3, C2–C4; barrier 328 ± 2 kJ/mol; ΔE -114 ± 2 kJ/mol

CC([NH:3][N:2]1C(CCl)[CH2:1]1)=[O:4] → CC(=[NH:3])[OH:4].ClCC1[CH:1]=[N:2]1 (fragmentation): broken C1–H5, N2–N3; formed O4–H5; barrier 239 ± 3 kJ/mol; ΔE 61 ± 3 kJ/mol

CC([NH:4][N:2]1[CH2:1][CH:3]1CCl)=[O:5] → CC(=[NH:4])[O:5][CH2:1]/[N:2]=[CH:3]/CCl (rearrangement): broken C1–C3, N2–N4; formed C1–O5; barrier 269 ± 3 kJ/mol; ΔE -82 ± 3 kJ/mol

CC([NH:4][N:2]1[CH2:1][CH:3]1CCl)=[O:5] → CC(=[NH:4])[O:5][CH:3](CCl)[N:2]=[CH2:1] (rearrangement): broken C1–C3, N2–N4; formed C3–O5; barrier 272 ± 3 kJ/mol; ΔE -77 ± 3 kJ/mol

ClCC1CN1NC([CH3:1])=[O:2] → ClCC1CN1NC(=[CH2:1])[OH:2] ([1,3] hydrogen shift): broken C1–H3; formed O2–H3; barrier 295 ± 3 kJ/mol; ΔE 104 ± 3 kJ/mol

c1cc[cH:3]c([N:1]2C[CH:2]2[CH:4]2CCC2)c1 → C1=C/C(=[N:1]\C[CH:2]=[C:4]2CCC2)[CH2:3]C=C1 (rearrangement): broken N1–C2, C4–H5; formed C3–H5; barrier 239 ± 4 kJ/mol; ΔE 78 ± 4 kJ/mol

COc1ccc(C2CN2S([CH3:1])=[O:2])cc1 → COc1ccc(C2CN2[S+]([CH2-:1])[OH:2])cc1 ([1,3] hydrogen shift): broken C1–H3; formed O2–H3; barrier 225 ± 4 kJ/mol; ΔE 157 ± 4 kJ/mol